Calculated reaction energies (gas phase, no zero-point energy; products apart; closed-shell steps only)

# CC(N)O/C(=N/C#N)OP

| product | reaction energy (kcal/mol) | kind |
|---|---|---|
| CC=N.N#C/N=C(/O)OP | 19.6 ± 0.7 |  |
| CC(N)OC(=O)N=C=NP | -6.4 ± 0.7 | [1,5] shift of a group |
| CC(N)Oc1nc(=N)[pH]o1 | -13.3 ± 0.7 |  |


# C#CC[C@@H](C=C)C[C@H](N)C=C

| product | reaction energy (kcal/mol) | kind |
|---|---|---|
| C=C[C@@H](N)C[C@H]1C=C=C[C@@H]1C | 31.1 ± 2.1 |  |